Isomers, calculated energies in kcal/mol (electronic energies, gas phase; best shapes found; machine-learned potential)

| isomer | energy |
|---|---|
| C[C@@H](Cl)/C=C1\C[C@@H]1/N=C/F | 0.0 |
| CC(Cl)C#CC/C=N\CF | 2.8 ± 0.7 |
| CC(Cl)=C=C1CC1NCF | 17.4 ± 0.7 |

| isomer | energy |
|---|---|
| CC(C)C(=[NH2+])CC(=O)O | 0.0 |
| CC(C)C(=N)CC(O)=[OH+] | 41.1 ± 0.6 |
| CC(C)C(N)(O)CC#[O+] | 44.6 ± 0.6 |

| isomer | energy |
|---|---|
| FC1[NH+]2CN=C(Br)[Si-]12 | 0.0 |
| F[C@@H]1N2CN=C(Br)[Si@@H]12 | 3.1 ± 0.6 |
| FC1=NCNC(Br)=[SiH]1 | 3.5 ± 0.6 |
| F/C=[N+]1/CN=C(Br)[SiH-]1 | 4.0 ± 0.6 |

| isomer | energy |
|---|---|
| C1=[NH+]CCC1 | 0.0 |
| C=CC(C)=[NH2+] | 6.2 ± 0.3 |
| C/C=C\C=[NH2+] | 9.7 ± 0.3 |
| C=CCC=[NH2+] | 18.3 ± 0.3 |
| CC1CC=[NH+]1 | 24.6 ± 0.3 |
| C1[NH2+][C@@H]2C[C@H]12 | 38.9 ± 0.3 |
| C=C1CC1[NH3+] | 44.7 ± 0.3 |

| isomer | energy |
|---|---|
| CC(=[NH2+])S | 0.0 |
| CC([NH3+])=S | 18.5 ± 0.3 |
| C=C([NH3+])S | 23.7 ± 0.3 |
| CC(=N)[SH2+] | 41.7 ± 0.3 |

| isomer | energy |
|---|---|
| [NH2+]=CCF | 0.0 |
| [NH3+]/C=C/F | 12.7 ± 0.3 |
| FC1C[NH2+]1 | 18.9 ± 0.3 |
| NC[CH+]F | 51.2 ± 0.3 |

| isomer | energy |
|---|---|
| C=C1C(=C=S)N1C | 0.0 |
| C#CN(C)C#CS | 8.8 ± 0.5 |
| C#C[N+](C)=C=C[S-] | 18.9 ± 0.5 |
| C[N+]1=C=C(S)C=[C-]1 | 29.2 ± 2.1 |

| isomer | energy |
|---|---|
| C=C1CN(C)[C@@]2(CO1)C[C@H]2C | 0.0 |
| C=C=CN(C)C(C=O)C(C)C | 11.0 ± 0.8 |
| C=C=CN(C)[C@@]1(CO)C[C@H]1C | 22.7 ± 0.8 |

| isomer | energy |
|---|---|
| C[C@@H]1C[C@@]2(C)O[C@]1(C)C[C@@H]2C | 0.0 |
| CC1=C(C)C[C@@](C)(O)[C@@H](C)C1 | 4.0 ± 0.4 |
| CC(=O)C(C)CC(C)=C(C)C | 14.8 ± 0.5 |
| CCC/C(C)=C(/C)CC(C)=O | 16.4 ± 0.5 |

| isomer | energy |
|---|---|
| CC(=O)/N=C/OC(=O)Br | 0.0 |
| O=C(Br)OC1N=CCO1 | 5.6 ± 0.6 |
| O=C/C=N\COC(=O)Br | 19.6 ± 0.6 |
| O=C(Br)O/C=N/C1CO1 | 35.2 ± 0.6 |